Calculated reaction energies (gas phase, no zero-point energy; relative to separate molecules; products apart, ions in contact; closed-shell steps only; ±0.6 kcal/mol)

reactant: CCC(Br)(Br)CC
product: Br.C/C=C(/Br)CC
reaction energy: +19 kcal/mol

reactant: CCC(Br)(Br)CC
product: CCC(C)(Br)CBr
reaction energy: -4 kcal/mol

reactant: CCC(Br)(Br)CC
product: C=C.CCC(Br)Br
reaction energy: +29 kcal/mol

reactant: C[C@]1(N)C=C[C@@H](N)C1
product: C=C1C=CC(N)C1.N
reaction energy: +14 kcal/mol

reactant: C[C@]1(N)C=C[C@@H](N)C1
product: C[C@]1([NH3+])[C-]=C[C@@H](N)C1
reaction energy: +63 kcal/mol

reactant: C[C@]1(N)C=C[C@@H](N)C1
product: C[C@]1(N)C[C@H]2N[C@H]2C1
reaction energy: +9 kcal/mol

reactant: C[C@]1(N)C=C[C@@H](N)C1
product: CC(=N)/C=C\C(C)N
reaction energy: +9 kcal/mol

reactant: C[C@H]1C(=S)[C@]1(S)SCCl
product: C/C=C(\S)C(=S)SCCl
reaction energy: -26 kcal/mol

reactant: C[C@H]1C(=S)[C@]1(S)SCCl
product: CC1C(=S)C1([S-])[SH+]CCl
reaction energy: +42 kcal/mol

reactant: C[C@H]1C(=S)[C@]1(S)SCCl
product: CC1C(S)=C1S.S=CCl
reaction energy: +35 kcal/mol

reactant: C/N=C(/F)C#N.C=C(C)C1CC1
product: CNC(F)(C#N)CC(C)=C1CC1
reaction energy: -13 kcal/mol

reactant: C/N=C(/F)C#N.C=C(C)C1CC1
product: C=NC(F)(C#N)C(C)(C)C1CC1
reaction energy: -22 kcal/mol

reactant: C/N=C(/F)C#N.C=C(C)C1CC1
product: CN1CC(C)(C2CC2)N=C=C1F
reaction energy: +23 kcal/mol

reactant: C/N=C(/F)C#N.C=C(C)C1CC1
product: CN1C(F)=C=NCC1(C)C1CC1
reaction energy: +26 kcal/mol

reactant: O=C1C[SiH](Cl)CO1
product: C=C=O.Cl[SiH]1CO1
reaction energy: +45 kcal/mol

reactant: O=C1C[SiH](Cl)CO1
product: OC1=C[SiH](Cl)CO1
reaction energy: +11 kcal/mol

reactant: O=C1C[SiH](Cl)CO1
product: O=C=C[SiH](Cl)CO
reaction energy: +17 kcal/mol

reactant: O=C1C[SiH](Cl)CO1
product: OC1=[O+]C[Si-](Cl)C1
reaction energy: +42 kcal/mol

reactant: O=C1C[SiH](Cl)CO1
product: Cl.O=C1C=[SiH]CO1
reaction energy: +73 kcal/mol

reactant: O=C1C[SiH](Cl)CO1
product: O=CC[SiH](Cl)C=O
reaction energy: +22 kcal/mol

reactant: NCOC(N)=C=CCCl
product: C=N.NC(=O)/C=C\CCl
reaction energy: -20 kcal/mol

reactant: NCOC(N)=C=CCCl
product: NC#CCCCl.NC=O
reaction energy: -4 kcal/mol

reactant: NCOC(N)=C=CCCl
product: NC1=C(CCCl)NCO1
reaction energy: -26 kcal/mol

reactant: N#CC1(N)N=CC12[BH2-][SH+]2
product: N#C/C(N)=N\C=C1\[BH2-][SH+]1
reaction energy: -11 kcal/mol

reactant: N#CC1(N)N=CC12[BH2-][SH+]2
product: N#CC(=[NH2+])C1([BH2-]S)C=N1
reaction energy: +19 kcal/mol

reactant: N#CC1(N)N=CC12[BH2-][SH+]2
product: N[C@]12C=NB[C@@]1(S)C=N2
reaction energy: -12 kcal/mol

reactant: CCC1=NC(N)C1=N
product: CCC(=C=N)/N=C/N
reaction energy: +2 kcal/mol

reactant: CCC1=NC(N)C1=N
product: CCC(=N)C(=N)C=N
reaction energy: -7 kcal/mol

reactant: CCC1=NC(N)C1=N
product: C/C=C1\NC(N)C1=N
reaction energy: +3 kcal/mol

reactant: CCC1=NC(N)C1=N
product: CC/C(C#N)=N/CN
reaction energy: -14 kcal/mol

reactant: C=C(P)/C=N/C[SiH3]
product: C/C(P)=C\N1C[SiH2]1
reaction energy: +4 kcal/mol

reactant: C=C(P)/C=N/C[SiH3]
product: C=N/C=C(/P)C[SiH3]
reaction energy: 0 kcal/mol

reactant: C=C=NC(=O)O.C=CC1(C)NO1
product: C=C1C[C@H]([C@@]2(C)NO2)OC(O)=N1
reaction energy: -36 kcal/mol

reactant: C=C=NC(=O)O.C=CC1(C)NO1
product: C=C[C@]1(C)O[C@]2(N=C(O)O)CN12
reaction energy: -45 kcal/mol

reactant: FN1CC12CC2=S
product: C=C1SC12CN2F
reaction energy: -10 kcal/mol

reactant: FN1CC12CC2=S
product: F.S=C=CC1=NC1
reaction energy: -51 kcal/mol

reactant: FN1CC12CC2=S
product: C=[N+]=C1CC1=S.[F-]
reaction energy: +13 kcal/mol

reactant: FN1CC12CC2=S
product: F.S=C1CC12C=N2
reaction energy: -21 kcal/mol

reactant: CCC[C@H](O)[C@](C)(O)[SiH2]O
product: CCC/C=C(\C)O.O[SiH2]O
reaction energy: -19 kcal/mol

reactant: CCC[C@H](O)[C@](C)(O)[SiH2]O
product: C=C([SiH2]O)C(O)CCC.O
reaction energy: +13 kcal/mol

reactant: CCC[C@H](O)[C@](C)(O)[SiH2]O
product: CCC[C@H](O[SiH2]O)[C@H](C)O
reaction energy: -31 kcal/mol

reactant: CCC[C@H](O)[C@](C)(O)[SiH2]O
product: CC(O)(C=O)[SiH2]O.CCC
reaction energy: +12 kcal/mol